Computed reactions and barriers (gas phase, no zero-point energy; reactants and products apart; ±3 kJ/mol)

CC(=O)[CH:1]=[N+:2]=[N-].N[NH2:3] → C/C([O-])=[CH:1]/[NH2+:3]N.N#[N:2] (substitution at carbon): broken C1-N2; formed C1-N3; reaction energy -151 kJ/mol, Ea = 123 kJ/mol

N[NH2:3].[N-]=[N+:2]=[CH:1]C(F)(F)F → N#[N:2].N[NH2+:3][CH-:1]C(F)(F)F (substitution at carbon): broken C1-N2; formed C1-N3; reaction energy -93 kJ/mol, Ea = 103 kJ/mol